Easiest reactions found, calculated (gas phase, no zero-point energy; products apart; closed-shell steps only; from a machine-learned potential)

Reactant: O/C(=C\[SiH3])C1CCSC1
Product: O=C(C[SiH3])C1CCSC1
Reaction energy: -0.35 ± 0.03 eV
Barrier: 2.28 ± 0.03 eV

Reactant: O/C(=C\[SiH3])C1CCSC1
Product: C=C(CCS)/C(O)=C/[SiH3]
Reaction energy: 0.70 ± 0.03 eV
Barrier: 3.32 ± 0.03 eV

Reactant: O/C(=C\[SiH3])C1CCSC1
Product: O.[SiH3]C=C=C1CCSC1
Reaction energy: 1.27 ± 0.03 eV
Barrier: 3.81 ± 0.03 eV

Reactant: O/C(=C\[SiH3])C1CCSC1
Product: C1CCSC1.O=C=C[SiH3]
Reaction energy: 0.55 ± 0.03 eV
Barrier: 3.94 ± 0.03 eV

Reactant: C=CCOC(C)(C)C(=S)Cl
Product: CC1(C)OC=CCSC1Cl
Reaction energy: -0.66 ± 0.03 eV
Barrier: 1.47 ± 0.03 eV

Reactant: C=CCOC(C)(C)C(=S)Cl
Product: C=C(C)C(=S)Cl.C=CCO
Reaction energy: 0.62 ± 0.03 eV
Barrier: 2.88 ± 0.03 eV

Reactant: C=CCOC(C)(C)C(=S)Cl
Product: C[C@@H]1CO[C@@](C)(C(=S)Cl)C1
Reaction energy: -0.92 ± 0.03 eV
Barrier: 3.90 ± 0.03 eV

Reactant: FC(F)(F)/C=C/C1CC1
Product: FC(F)(F)C1C=CCC1
Reaction energy: -1.13 ± 0.03 eV
Barrier: 2.25 ± 0.09 eV

Reactant: FC(F)(F)/C=C/C1CC1
Product: C=C(C)/C=C/C(F)(F)F
Reaction energy: -0.53 ± 0.03 eV
Barrier: 3.08 ± 0.09 eV

Reactant: FC(F)(F)/C=C/C1CC1
Product: F.FC(F)=C=CC1CC1
Reaction energy: 2.01 ± 0.03 eV
Barrier: 3.69 ± 0.03 eV

Reactant: C=CC/C=C/C=C\N
Product: C=CCC/C=C\C=N
Reaction energy: 0.06 ± 0.02 eV
Barrier: 1.39 ± 0.02 eV

Reactant: CNN(C)CC(=N)F
Product: CN1CC(=N)N1C.F
Reaction energy: 0.58 ± 0.02 eV
Barrier: 1.79 ± 0.02 eV

Reactant: CNN(C)CC(=N)F
Product: CNN(C)CC#N.F
Reaction energy: 0.13 ± 0.03 eV
Barrier: 2.23 ± 0.02 eV

Reactant: CNN(C)CC(=N)F
Product: C/N=C/C(=N)F.CN
Reaction energy: -0.23 ± 0.02 eV
Barrier: 2.37 ± 0.03 eV

Reactant: CNN(C)CC(=N)F
Product: CNN(C)C=C=N.F
Reaction energy: 1.40 ± 0.02 eV
Barrier: 2.94 ± 0.02 eV

Reactant: CNN(C)CC(=N)F
Product: C=N.CNCC(=N)F
Reaction energy: -0.10 ± 0.02 eV
Barrier: 3.04 ± 0.03 eV

Reactant: CNN(C)CC(=N)F
Product: CNN(C)/C=C(/N)F
Reaction energy: 0.58 ± 0.02 eV
Barrier: 3.25 ± 0.02 eV

Reactant: O/C=C(\F)C1CC1
Product: C/C=C/C(F)=C/O
Reaction energy: -0.48 ± 0.02 eV
Barrier: 2.76 ± 0.02 eV

Reactant: O/C=C(\F)C1CC1
Product: O[C]C(F)C1CC1
Reaction energy: 1.87 ± 0.02 eV
Barrier: 2.79 ± 0.02 eV

Reactant: O/C=C(\F)C1CC1
Product: C=C/C=C(/F)CO
Reaction energy: -0.22 ± 0.02 eV
Barrier: 2.80 ± 0.09 eV

Reactant: O/C=C(\F)C1CC1
Product: OC=C=CCCF
Reaction energy: 0.43 ± 0.02 eV
Barrier: 3.81 ± 0.02 eV